Easiest reactions found, calculated (electronic energies, gas phase; reactants and products apart; closed-shell steps only; from a machine-learned potential)

reaction, barrier, reaction energy (kcal/mol)
C/N=C/C(C)=O.[SiH4] -> C/N=C/C(C)O[SiH3] | 37.3 ± 0.5 | -36.8 ± 0.5
C/N=C/C(C)=O.[SiH4] -> C/C(O)=C/N(C)[SiH3] | 43.9 ± 0.5 | -27.9 ± 0.5
C/N=C/S.C=CC(=C)OC -> C=CC(C)(OC)N(C)C=S | 18.6 ± 0.7 | -25.0 ± 0.7
C/N=C/S.C=CC(=C)OC -> COC1=CCC(S)N(C)C1 | 29.1 ± 0.7 | -27.1 ± 0.7
C/N=C/S.C=CC(=C)OC -> C/N=C/SC/C=C(\C)OC | 31.1 ± 0.7 | -19.7 ± 0.7
C/N=C/S.C=CC(=C)OC -> C=NC(S)CCC(=C)OC | 36.2 ± 0.7 | -18.4 ± 0.7
C/N=C/S.C=CC(=C)OC -> C/C=C(\CS/C=N/C)OC | 37.6 ± 0.7 | -19.2 ± 0.7
C/N=C/CCO.CNC -> C/C=N/C.C=O.CNC | 55.4 ± 0.6 | 21.2 ± 0.6
C/N=C/CCO.CNC -> C/N=C/N(C)C.CCO | 72.5 ± 0.6 | -4.6 ± 0.6
C/N=C/SC.C=P(C)(C)C -> CSC1CP(C)(C)(C)N1C | 17.7 ± 0.7 | -18.7 ± 0.7
C=NCP(C)C.CBC -> C[BH-](C)C/[NH+]=C/P(C)C | 67.5 ± 0.6 | 4.1 ± 0.7
C[C@@H]1[C@]2(C)C[C@]12O -> C=C(C)/C(O)=C\C | 38.7 ± 0.3 | -29.3 ± 0.3
C[C@@H]1[C@]2(C)C[C@]12O -> CC1C(=O)C1(C)C | 71.1 ± 0.3 | -18.6 ± 0.3
C[C@@H]1[C@]2(C)C[C@]12O -> CCC1(C)CC1=O | 71.2 ± 0.3 | -18.0 ± 0.3
C[C@@H]1[C@]2(C)C[C@]12O -> C/C=C1\CC1(C)O | 78.9 ± 2.0 | -9.6 ± 0.3
NC/N=C/S -> NCNC=S | 28.3 ± 0.4 | -10.9 ± 0.3
NC/N=C/S -> C=NC=S.N | 53.7 ± 0.4 | 16.2 ± 0.4
NC/N=C/S -> C=NC(N)S | 63.0 ± 0.3 | 5.4 ± 0.4
NC/N=C/S -> C=N.N=CS | 63.3 ± 0.4 | 20.8 ± 0.3
NC/N=C/S -> NCN=C=S.[H][H] | 77.9 ± 0.3 | 13.2 ± 0.3
C=NCc1ccc(C(F)(F)F)cc1.c1cc[nH]c1 -> FC(F)(F)c1ccc(/C=N/CC2CC=CN2)cc1 | 37.5 ± 1.3 | -7.3 ± 1.3
C=NCCOC.P -> COCCNCP | 38.1 ± 0.5 | -18.2 ± 0.5
C=NC[SiH3].CN -> CNCNC[SiH3] | 41.6 ± 0.4 | -14.3 ± 0.4
C=NC[SiH3].CN -> CN(CN)C[SiH3] | 71.8 ± 0.4 | -18.0 ± 0.4
C/C(C=N)=N/S.N#CC(Br)Br -> CC(C=N)(N=S)C(=N)C(Br)Br | 31.6 ± 0.8 | 8.3 ± 2.1
C/C(C=N)=N/S.N#CC(Br)Br -> C/C(C=N)=N/SC(=N)C(Br)Br | 40.2 ± 0.8 | -20.1 ± 0.8
C/C(C=N)=N/S.N#CC(Br)Br -> CC(/C=N\C(=N)C(Br)Br)=N/S | 52.7 ± 0.8 | -11.7 ± 0.8
COC(=O)CCCCON=O -> COC(=O)CCCC=O.N=O | 42.6 ± 0.8 | 10.8 ± 2.1
COC(=O)CCCCON=O -> C=CCCC(=O)OC.O=NO | 58.6 ± 0.8 | 16.2 ± 0.8